Lowest calculated barriers found (electronic energies, gas phase; products apart)

reaction, reaction energy, barrier (kcal/mol)
C#CCC(C)OS(=O)(=O)O -> C#CCC(C)[OH+]S(=O)(=O)[O-] | 13.8 ± 0.7 | 37.1 ± 0.7
C#CCC(C)OS(=O)(=O)O -> C#CCC=C.O=S(=O)(O)O | 21.4 ± 0.7 | 42.6 ± 0.7
C#CCC(C)OS(=O)(=O)O -> CC1CC(=O)C=S(=O)(O)O1 | 2.4 ± 0.7 | 99.7 ± 0.7
COC(=O)CC(C)N=[N+]=[N-] -> C/C=N/CC(=O)OC.N#N | -43.7 ± 0.7 | 43.3 ± 2.1
COC(=O)CC(C)N=[N+]=[N-] -> C/C=C/C(=O)OC.[N-]=[N+]=N | 17.8 ± 0.7 | 43.8 ± 0.7
COC(=O)CC(C)N=[N+]=[N-] -> C=CCC(=O)OC.[N-]=[N+]=N | 22.4 ± 0.7 | 45.9 ± 0.7
COC(=O)CC(C)N=[N+]=[N-] -> COC(=O)C/C(C)=N/N=N | 10.8 ± 0.7 | 61.9 ± 0.7
COC(=O)CC(C)N=[N+]=[N-] -> C/C=N/N=N\CC(=O)OC | 19.2 ± 0.7 | 70.6 ± 0.7
COC(=O)CC(C)N=[N+]=[N-] -> C=CC.COC(=O)N=[N+]=[N-] | 21.4 ± 0.7 | 72.9 ± 0.7
CC(CC(C)(C)C)OS(=O)(=O)O -> CC(CC(C)(C)C)[OH+]S(=O)(=O)[O-] | 13.1 ± 0.9 | 36.6 ± 0.8
CC(CC(C)(C)C)OS(=O)(=O)O -> C.CC(C)=CC(C)OS(=O)(=O)O | 20.3 ± 0.8 | 109.2 ± 0.8
CC(=O)OCC(C)ON=O -> CC(=O)COC(C)=O.N=O | 10.6 ± 0.7 | 39.8 ± 0.7
CC(=O)OCC(C)ON=O -> C=C(C)ON=O.CC(=O)O | 15.2 ± 0.7 | 58.2 ± 0.7
CC(=O)OCC(C)ON=O -> C=CCOC(C)=O.O=NO | 21.2 ± 0.7 | 59.0 ± 0.7
CC(=O)OCC(C)ON=O -> C/C=C\OC(C)=O.O=NO | 18.2 ± 0.7 | 60.3 ± 0.7
CC(=O)OCC(C)ON=O -> CC(=O)OCC=O.CN=O | 14.9 ± 0.7 | 66.2 ± 0.7
CC(=O)OCC(C)ON=O -> C=C(O)OCC(C)ON=O | 27.9 ± 0.7 | 75.6 ± 0.7